Calculated reactions, lowest barriers found (gas phase, electronic energies; products apart; ±3 kJ/mol)

From C=C(CC)OC(O)(F)C=N
* C=C(CC)O[C@@]1(F)O[C@@H]1N, barrier 116 kJ/mol, energy change 54 kJ/mol
* CCC(C)=O.N=CC(=O)F, barrier 125 kJ/mol, energy change -30 kJ/mol
* C=C(CC)OC(=O)C=N.F, barrier 152 kJ/mol, energy change -3 kJ/mol
* CCC(C)=O.[NH2+]=C=C([O-])F, barrier 276 kJ/mol, energy change 97 kJ/mol